Calculated barriers (gas phase, electronic energies; relative to the pair in contact; closed-shell steps only)

reactant: N#CC[C-]=[N+]=[N-].O
product: [C-]#N.[N-]=[N+]=CCO
barrier: 207 ± 2 kJ/mol

reactant: N#CC[C-]=[N+]=[N-].O
product: N#CCC(=O)N=[N-].[H][H]
barrier: 351 ± 9 kJ/mol

reactant: C/C=[O+]/C.CC(C)(C)Cl
product: CC1(C)C[Cl+]1.CCOC
barrier: 264 ± 3 kJ/mol

reactant: C/C=[O+]/C.CC(C)(C)Cl
product: C.C=COC.C[C+](C)Cl
barrier: 306 ± 3 kJ/mol

reactant: C=[N+]([O-])[O-].ClCc1ccco1
product: C=[N+]([O-])OCc1ccco1.[Cl-]
barrier: 61 ± 3 kJ/mol

reactant: C=[N+]([O-])[O-].ClCc1ccco1
product: C=C1C=CC(O[N+](=C)[O-])O1.[Cl-]
barrier: 113 ± 3 kJ/mol

reactant: C=[N+]([O-])[O-].ClCc1ccco1
product: C=[N+]([O-])O/C=C/C=C(\[O-])CCl
barrier: 211 ± 3 kJ/mol